Computed reactions, easiest found (gas phase, electronic energies; products apart; closed-shell steps only; from a machine-learned potential, ±0.6 kcal/mol)

# CC(=O)Nc1cc(CCO)n[nH]1

| product | reaction energy (kcal/mol) | barrier (kcal/mol) | kind |
|---|---|---|---|
| C.O=C=Nc1cc(CCO)n[nH]1 | 19 | 88 | loss of methane |
| C=O.CC(=O)Nc1cc(C)n[nH]1 | 21 | 94 | loss of formaldehyde |

* * *

# c1cc(C2CCC2)n[nH]1

| product | reaction energy (kcal/mol) | barrier (kcal/mol) | kind |
|---|---|---|---|
| c1cc(C2CCC2)[nH]n1 | 0 | 50 | [1,5] hydrogen shift |
| C1=C(C2CCC2)N=NC1 | 26 | 54 | [1,5] hydrogen shift |
| [C-]1=CC(C2CCC2)=N[NH2+]1 | 68 | 89 | [1,2] hydrogen shift |